Lowest calculated barriers found (gas phase, electronic energies; reactants and products apart; from a machine-learned potential)

CN(C)/C=C/[SiH3].N
1. CN(C)/C=C/[SiH2]N.[H][H]; barrier 41.0 ± 0.5 kcal/mol, energy change -8.1 ± 0.5 kcal/mol
2. CN(C)C(N)C[SiH3]; barrier 54.0 ± 0.5 kcal/mol, energy change -9.3 ± 0.5 kcal/mol

CCCCC(C)(C)Br
1. Br.C=C(C)CCCC; barrier 47.6 ± 0.6 kcal/mol, energy change 23.3 ± 0.6 kcal/mol
2. CCCC(Br)C(C)C; barrier 58.2 ± 0.6 kcal/mol, energy change 1.4 ± 0.6 kcal/mol
3. CCCCC(C)CBr; barrier 65.0 ± 0.6 kcal/mol, energy change 4.0 ± 0.6 kcal/mol
4. C=C.CCC(C)(C)Br; barrier 95.8 ± 2.1 kcal/mol, energy change 25.6 ± 0.6 kcal/mol
5. C.C=CCC(C)(C)Br; barrier 97.5 ± 2.1 kcal/mol, energy change 20.8 ± 0.6 kcal/mol

CN(C)/C=C/c1cccs1.CO
1. COC(Cc1cccs1)N(C)C; barrier 41.5 ± 0.8 kcal/mol, energy change -13.5 ± 0.8 kcal/mol
2. COC1C=C(/C=C/N(C)C)SC1; barrier 57.1 ± 0.8 kcal/mol, energy change 1.9 ± 0.8 kcal/mol
3. CN(C)C(/C=C1\CC=CS1)CO; barrier 59.7 ± 2.2 kcal/mol, energy change 0.2 ± 0.8 kcal/mol
4. CN(C)C/C=C1/SC=CC1CO; barrier 61.5 ± 2.2 kcal/mol, energy change 0.7 ± 0.8 kcal/mol

Br.Cc1ccc(/C=C/N(C)C)cc1
1. CC1=CC/C(=C/C(Br)N(C)C)C=C1; barrier 19.2 ± 0.9 kcal/mol, energy change 10.7 ± 1.0 kcal/mol
2. CC1=CC=C(/C=C/N(C)C)CC1Br; barrier 30.1 ± 1.0 kcal/mol, energy change 6.6 ± 0.9 kcal/mol
3. Cc1ccc(C(Br)CN(C)C)cc1; barrier 34.3 ± 0.9 kcal/mol, energy change -10.9 ± 0.9 kcal/mol
4. CC1=CC(Br)/C(=C/CN(C)C)C=C1; barrier 39.9 ± 2.2 kcal/mol, energy change 13.8 ± 1.0 kcal/mol

C=NP(N)OC1=C2[C-](Cl)[NH+]12
1. C=NP(N)OC(=N)C#CCl; barrier 10.3 ± 0.7 kcal/mol, energy change -96.5 ± 0.7 kcal/mol
2. C=NP(N)OC#CC(=N)Cl; barrier 10.8 ± 0.7 kcal/mol, energy change -91.2 ± 0.7 kcal/mol

CS.O=C=CF
1. CSC(=O)CF; barrier 18.9 ± 0.4 kcal/mol, energy change -49.4 ± 0.4 kcal/mol
2. CS/C(O)=C\F; barrier 20.2 ± 0.4 kcal/mol, energy change -27.3 ± 0.4 kcal/mol
3. O=CC(F)CS; barrier 45.3 ± 0.5 kcal/mol, energy change -38.9 ± 0.4 kcal/mol
4. O/C(=C\F)CS; barrier 72.9 ± 0.4 kcal/mol, energy change -33.0 ± 0.4 kcal/mol

CC=C=CNN.CC[SiH2]O
1. C/C=C(\CNN)[SiH](O)CC; barrier 31.4 ± 0.7 kcal/mol, energy change -45.0 ± 0.7 kcal/mol

C=C(O)COC(N)CC
1. C=C(C)O.CCC(N)=O; barrier 53.3 ± 0.6 kcal/mol, energy change -14.7 ± 0.6 kcal/mol
2. C=C(O)CO.CCC=N; barrier 54.2 ± 0.6 kcal/mol, energy change 16.4 ± 0.6 kcal/mol
3. CC[C@@H]1N[C@](C)(O)CO1; barrier 56.2 ± 0.6 kcal/mol, energy change -13.3 ± 0.6 kcal/mol
4. CCC(N)OCC(C)=O; barrier 60.5 ± 0.6 kcal/mol, energy change -9.4 ± 0.6 kcal/mol
5. C=C(O)CO/C=C/C.N; barrier 83.7 ± 0.6 kcal/mol, energy change 19.0 ± 0.6 kcal/mol
6. C[C@@H]1[C@@H](N)OC[C@]1(C)O; barrier 91.1 ± 0.6 kcal/mol, energy change -17.4 ± 0.6 kcal/mol

CNSC/C(C)=C\ON
1. CNSCC(C)(N)C=O; barrier 32.0 ± 2.1 kcal/mol, energy change -45.4 ± 0.6 kcal/mol
2. C=C(C)C(ON)SNC; barrier 41.5 ± 0.8 kcal/mol, energy change 2.2 ± 0.6 kcal/mol
3. CNSC[C@@H](C)[C@@H]1NO1; barrier 81.6 ± 0.7 kcal/mol, energy change 2.3 ± 0.6 kcal/mol

Br.O=C=CC1CC1
1. O=C(Br)CC1CC1; barrier 9.1 ± 0.5 kcal/mol, energy change -30.2 ± 0.6 kcal/mol
2. O/C(Br)=C\C1CC1; barrier 34.3 ± 0.5 kcal/mol, energy change -11.3 ± 0.5 kcal/mol

CNC(CF)ON=C=CCl
1. CNC(=O)CF.N#CCCl; barrier 20.8 ± 0.8 kcal/mol, energy change -72.4 ± 0.7 kcal/mol
2. C/N=C/CF.ON=C=CCl; barrier 46.4 ± 0.7 kcal/mol, energy change 15.7 ± 0.7 kcal/mol

C#C/C=C\N(C)C.CBC
1. CB(C)C=C=CCN(C)C; barrier 18.9 ± 0.7 kcal/mol, energy change -35.0 ± 0.7 kcal/mol